Lowest calculated barriers found (electronic energies, gas phase; reactants and products apart)

# C=CCC(=N)CC#N
→ C=CC.N#CCC#N: ΔE 13 ± 1 kcal/mol; Ea = 45 ± 1 kcal/mol
→ C=CC/C(N)=C\C#N: ΔE -5 ± 1 kcal/mol; Ea = 59 ± 1 kcal/mol
→ C[C@H]1CC(=N)[C@@H]1C#N: ΔE 2 ± 1 kcal/mol; Ea = 59 ± 2 kcal/mol
→ N#C/C=C1\CCCN1: ΔE -17 ± 1 kcal/mol; Ea = 64 ± 2 kcal/mol
→ C=CCC(=N)C1C=N1: ΔE 42 ± 1 kcal/mol; Ea = 81 ± 2 kcal/mol
→ CC1CC(CC#N)=N1: ΔE 5 ± 1 kcal/mol; Ea = 86 ± 1 kcal/mol
→ N#CCC1=NCCC1: ΔE -16 ± 1 kcal/mol; Ea = 86 ± 1 kcal/mol

* * *

# CS(=O)CC=N
→ C=CN.C=S=O: ΔE 18 ± 1 kcal/mol; Ea = 44 ± 1 kcal/mol
→ C[S+](O)/C=C/[NH-]: ΔE 21 ± 1 kcal/mol; Ea = 46 ± 1 kcal/mol
→ [CH2-][S+](O)CC=N: ΔE 29 ± 1 kcal/mol; Ea = 52 ± 1 kcal/mol
→ C#N.[CH2-][S+](C)O: ΔE 36 ± 1 kcal/mol; Ea = 52 ± 1 kcal/mol
→ [CH2-][S+](C)OC=N: ΔE 23 ± 1 kcal/mol; Ea = 61 ± 1 kcal/mol

* * *

# C=CF.CN(N)CBr
→ Br.C=C(F)CN(C)N: ΔE 0 ± 1 kcal/mol; Ea = 41 ± 1 kcal/mol
→ C=CNN(C)CBr.F: ΔE -11 ± 1 kcal/mol; Ea = 49 ± 1 kcal/mol
→ CC(F)NN(C)CBr: ΔE -28 ± 1 kcal/mol; Ea = 56 ± 1 kcal/mol
→ CN(CBr)NCCF: ΔE -19 ± 1 kcal/mol; Ea = 60 ± 1 kcal/mol

* * *

# CN.N=CCC(=O)O
→ CNC(O)(O)CC=N: ΔE 0 ± 1 kcal/mol; Ea = 31 ± 1 kcal/mol